Isomers, calculated energies in kcal/mol (electronic energies, gas phase; best shapes found; ±0.6 kcal/mol)

CC1=C(C)SC(C)(C)S1  0
C=C1CS[C@H](C)[C@H](C)S1  8
C/C=C(\C)SCC(C)=S  21
C=C(C)SC(C)C(C)=S  21
C/C=C(/C)SCC(C)=S  21
C=C(C)S/C(C)=C(\C)S  22

C=C1CC1(C#CC)/C(C)=C\C  0
C#CCC(=C=CC)[C@@H]1C[C@@H]1C  4
C=C1C[C@]1(C#CC)[C@@H]1C[C@@H]1C  8
C#C[C@@](C)(C#CC)[C@@H]1C[C@@H]1C  8
C=C=C1[C@@]2(C)C[C@@]12[C@@H]1C[C@@H]1C  20

c1ccc(CC2CS2)cc1  0
SC/C=C/c1ccccc1  1
C=C(S)Cc1ccccc1  1
S/C=C\Cc1ccccc1  3
S/C=C/Cc1ccccc1  3
C1=C[C@H]2C(=CC1)C[C@H]1S[C@H]12  17
C=CSC1C=CC=CC1=C  35
C=[S+][CH-]Cc1ccccc1  36
C1=CC2(C=CC1)CC21CS1  46

CN/N=C(\C)CC=O  0
C=C(CC=O)NNC  10
C=C1CC(O)N1NC  19

C=C1C[O+]=C(C)O1  0
C#CC/[O+]=C(/C)O  29
C/C(O)=[O+]/C1=CC1  55

CCN1OC(O)(Cl)N(C)C1=O  0
CCN(OC(=O)Cl)C(=O)NC  0
CCN(OC(=O)Cl)/C(O)=N\C  21